Calculated reaction path (electronic energies, gas phase; ±3 kJ/mol)

CO[C@H](C)N1O[C@]1(C)F → CO/C(C)=N/C(C)(O)F

Reactant (Å):
C 1.4 2.0 -1.1
O 0.1 1.6 -1.3
C -0.2 0.3 -0.9
C -1.6 -0.0 -1.3
N -0.1 0.2 0.5
O 1.3 -0.3 1.0
C 0.2 -1.1 1.1
C -0.3 -1.5 2.4
F 0.2 -2.1 0.2
H 2.1 1.3 -1.5
H 1.5 3.0 -1.5
H 1.6 2.1 -0.0
H 0.6 -0.4 -1.4
H -1.8 -1.1 -1.1
H -2.3 0.6 -0.8
H -1.7 0.1 -2.4
H -0.3 -0.6 3.1
H 0.3 -2.3 2.8
H -1.3 -1.9 2.3

Transition state (Å), 192 kJ/mol above it:
C 0.7 2.5 -0.5
O -0.1 1.6 -1.3
C -0.3 0.3 -0.9
C -1.4 -0.3 -1.7
N -0.1 0.1 0.5
O 1.5 -1.2 0.3
C 0.3 -1.2 0.8
C 0.3 -1.4 2.3
F -0.5 -2.2 0.2
H 1.7 1.9 -0.3
H 0.9 3.3 -1.2
H 0.3 2.7 0.4
H 0.7 -0.4 -1.0
H -1.5 -1.4 -1.5
H -2.3 0.2 -1.3
H -1.2 -0.0 -2.7
H 0.9 -0.7 2.8
H 0.7 -2.4 2.5
H -0.7 -1.4 2.7

Product (Å), at -228 kJ/mol:
C 0.3 2.6 -0.3
O -0.5 1.8 -1.1
C -0.5 0.4 -0.8
C -1.4 -0.3 -1.7
N 0.3 0.1 0.2
O 1.7 -1.7 0.3
C 0.5 -1.2 0.6
C 0.4 -1.3 2.1
F -0.5 -2.2 0.1
H 1.3 2.4 -0.4
H 0.1 3.6 -0.7
H -0.0 2.6 0.7
H 1.9 -1.4 -0.6
H -1.3 -1.4 -1.6
H -2.4 0.0 -1.5
H -1.1 -0.0 -2.7
H 1.1 -0.6 2.6
H 0.6 -2.3 2.5
H -0.6 -1.0 2.4

Changing bonds at start, saddle and product (Å; atoms numbered as listed): C3–H13 1.09, 1.22, 3.01; N5–O6 1.55, 2.09, 2.30; O6–H13 2.44, 1.72, 0.96


C[C@@]12C(=N)C[C@@H]1[C@@H](N)[C@@H]2Cl → C=C(N)[C@]1(C)C=C(N)[C@@H]1Cl

Reactant (Å):
C -0.4 1.3 -1.8
C -0.3 0.4 -0.6
C -1.3 -0.8 -0.6
N -2.5 -0.8 -0.7
C -0.2 -1.9 -0.5
C 0.8 -0.7 -0.2
C 0.7 -0.2 1.3
N 2.0 0.0 1.9
C -0.1 1.0 0.8
Cl -1.5 1.5 1.8
H 0.5 2.0 -1.8
H -0.3 0.7 -2.7
H -1.3 1.8 -1.8
H -2.9 -1.8 -0.7
H 0.0 -2.3 -1.4
H -0.3 -2.6 0.3
H 1.8 -0.7 -0.7
H 0.2 -0.9 1.9
H 2.6 0.7 1.4
H 1.9 0.3 2.9
H 0.5 1.9 0.7

Transition state (Å), 276 kJ/mol above it:
C -0.1 1.0 -2.0
C -0.1 0.3 -0.6
C -1.0 -0.9 -0.4
N -1.6 -1.1 0.7
C -0.9 -1.9 -1.4
C 1.2 -0.3 -0.0
C 0.8 0.0 1.3
N 1.6 0.1 2.4
C -0.1 1.2 0.7
Cl -1.5 1.9 1.4
H 0.6 1.8 -2.0
H 0.1 0.3 -2.8
H -1.1 1.4 -2.1
H -1.8 -2.1 0.9
H -0.4 -1.7 -2.4
H -1.5 -2.8 -1.3
H 2.0 -0.8 -0.5
H -0.2 -0.7 1.5
H 2.3 0.8 2.4
H 1.1 0.2 3.3
H 0.6 2.1 0.4

Product (Å), at -9 kJ/mol:
C 0.4 0.6 -1.9
C 0.1 0.0 -0.5
C -1.1 -1.0 -0.5
N -1.2 -1.7 0.7
C -1.9 -1.1 -1.5
C 1.3 -0.4 0.3
C 1.1 0.5 1.3
N 1.7 0.8 2.5
C -0.0 1.1 0.6
Cl -1.5 1.4 1.5
H 1.2 1.3 -1.8
H 0.6 -0.2 -2.6
H -0.5 1.1 -2.3
H -1.8 -2.5 0.6
H -1.9 -0.5 -2.4
H -2.7 -1.8 -1.5
H 2.1 -1.2 0.1
H -0.3 -1.9 1.2
H 2.6 0.5 2.7
H 1.5 1.7 2.9
H 0.2 2.1 0.2

Bond lengths, start to saddle to product (Å; atoms in order): C5–C6 1.54, 2.96, 3.77; C7–H18 1.09, 1.20, 2.78; N4–H18 3.77, 1.67, 1.01


C=C(CC)C(=O)C#CC → C=C=C=C(O)C(=C)CC ([1,5] hydrogen shift)

Reactant (Å):
C -0.4 1.1 -1.2
C 0.4 0.9 -0.1
C 1.7 1.6 0.1
C 2.9 0.8 -0.2
C 0.1 -0.1 0.9
O 0.8 -0.3 1.9
C -1.1 -0.9 0.7
C -2.1 -1.6 0.5
C -3.3 -2.4 0.4
H -0.1 1.9 -1.9
H -1.3 0.6 -1.3
H 1.8 2.0 1.1
H 1.7 2.5 -0.6
H 3.9 1.3 -0.1
H 2.9 -0.1 0.4
H 2.9 0.5 -1.3
H -3.1 -3.2 -0.2
H -4.2 -1.8 -0.0
H -3.7 -2.7 1.4

Transition state (Å), 252 kJ/mol above it:
C 0.0 1.2 -1.9
C 0.2 0.8 -0.7
C 1.2 1.4 0.3
C 2.5 0.6 0.4
C -0.6 -0.3 -0.2
O -0.3 -0.8 1.0
C -1.6 -0.9 -1.0
C -2.4 -1.5 -0.2
C -2.7 -2.1 1.0
H 0.6 2.0 -2.3
H -0.6 0.7 -2.6
H 0.7 1.6 1.2
H 1.5 2.4 -0.1
H 3.2 1.1 1.1
H 2.3 -0.4 0.8
H 3.0 0.5 -0.5
H -2.4 -3.1 1.2
H -3.5 -1.7 1.6
H -1.3 -1.4 1.3

Product (Å), at 82 kJ/mol:
C -0.6 1.6 -0.9
C 0.2 1.0 -0.0
C 1.6 1.4 0.3
C 2.6 0.4 -0.3
C -0.3 -0.2 0.7
O 0.4 -0.5 1.9
C -1.3 -1.0 0.4
C -2.3 -1.7 0.0
C -3.3 -2.4 -0.4
H -0.3 2.4 -1.5
H -1.6 1.2 -1.1
H 1.7 1.6 1.3
H 1.7 2.4 -0.2
H 3.6 0.8 -0.0
H 2.5 -0.5 0.2
H 2.5 0.3 -1.3
H -3.6 -3.3 0.2
H -3.9 -2.2 -1.3
H 0.0 -1.2 2.3

Changing bonds at start, saddle and product (Å; atoms numbered as listed): C9–H19 1.09, 1.51, 4.44; O6–H19 5.08, 1.22, 0.96